Isomers, calculated energies in eV (gas phase, electronic energies; best shapes found)

N[C@H]1NCC[C@@H]1Cl  0.00
N=CC(Cl)CCN  0.44 ± 0.02
C=N[C@H](N)[C@H](C)Cl  0.47 ± 0.02
[NH3+]C1NCC[C-]1Cl  2.93 ± 0.02

CC/C(=N\C)C(C)(C)CC  0.00
CC/C(=N/C)C(C)(C)CC  0.24 ± 0.03
CCC(C)(C)C1(CC)CN1  0.49 ± 0.03

C=C1C(=O)NCC1SC  0.00
C=C(SC)C(=C)C(N)=O  0.41 ± 0.03
CSC1=C(C(N)=O)CC1  0.57 ± 0.03
C=C(SC)C(=C)C(=N)O  0.92 ± 0.03
C=[S+][C-](C)C(=C)C(N)=O  1.70 ± 0.03

C=C(C=O)CO  0.00
C1=COCOC1  0.21 ± 0.01
O=CC1COC1  0.71 ± 0.01
C1OC[C@@H]2O[C@H]12  0.71 ± 0.01
OC=C1COC1  1.16 ± 0.01

CNC(=O)C1(O)OCP1  0.00
CNC1=C(O)OCPO1  0.27 ± 0.03
CNC(=C=O)OPCO  1.23 ± 0.03

N[C@@]12COP[C@@H]1C2  0.00
NC(C=O)/C=C/P  0.66 ± 0.02
N[C@]1(C=O)C[C@H]1P  0.70 ± 0.02
CC(P)C(N)=C=O  0.79 ± 0.02
N/C(=C\O)CC=P  0.80 ± 0.02
NC(=C=O)CCP  0.81 ± 0.02